Lowest calculated barriers found (gas phase, no zero-point energy; reactants and products apart; closed-shell steps only; from a machine-learned potential)

Start: FC1=CCN=N1.O/N=C1\NN(O)O1
- [O-]/[N+](=C1\NN(O)O1)C1(F)CCN=N1: Ea = 29.4 ± 0.9 kcal/mol; ΔE = -4.5 ± 0.9 kcal/mol

Start: BC(=C)S.CC(=O)CNN
- C=C(S)[BH2-][NH2+]NCC(C)=O: Ea = -3.8 ± 0.7 kcal/mol; ΔE = -33.6 ± 0.7 kcal/mol
- CC(CNN)OCC1=[S+][BH2-]1: Ea = 40.1 ± 0.7 kcal/mol; ΔE = -1.2 ± 0.7 kcal/mol
- BC(S)CN(N)CC(C)=O: Ea = 65.9 ± 0.7 kcal/mol; ΔE = -7.0 ± 0.7 kcal/mol

Start: C=C=C1CC=NN1C
- C=C=C(CC=N)N=C: Ea = 80.1 ± 0.6 kcal/mol; ΔE = 1.2 ± 0.6 kcal/mol
- [C-]#[N+]N(C)C(C)=C=C: Ea = 81.5 ± 0.6 kcal/mol; ΔE = 31.7 ± 0.6 kcal/mol

Start: COCC(C)(C#N)SC
- C=S.COCC(C)=C=N: Ea = 56.1 ± 0.7 kcal/mol; ΔE = 51.7 ± 0.6 kcal/mol

Start: CC(=O)OC(C)=O.CCO
- CCOC(C)(O)OC(C)=O: Ea = 34.5 ± 0.4 kcal/mol; ΔE = -12.9 ± 0.4 kcal/mol
- CC(=O)O.CC=O.CC=O: Ea = 39.7 ± 0.5 kcal/mol; ΔE = 14.2 ± 0.4 kcal/mol
- CC(=O)O[C@](C)(O)[C@@H](C)O: Ea = 78.1 ± 0.4 kcal/mol; ΔE = -15.6 ± 0.4 kcal/mol

Start: CC#C/C(=C/C)OCO
- C=O.CC#CC(=O)CC: Ea = 37.6 ± 0.4 kcal/mol; ΔE = 6.8 ± 0.4 kcal/mol
- C=O.CC#C/C(O)=C/C: Ea = 49.7 ± 0.4 kcal/mol; ΔE = 15.2 ± 0.4 kcal/mol
- CC=C=C=CC.O=CO: Ea = 51.8 ± 0.4 kcal/mol; ΔE = 2.0 ± 0.4 kcal/mol
- CC#C[C@H]1OCO[C@H]1C: Ea = 78.5 ± 0.4 kcal/mol; ΔE = -3.4 ± 0.4 kcal/mol

Start: O=CS[C@H]1S[C@H]1S
- O=CSC(S)C=S: Ea = 34.7 ± 0.5 kcal/mol; ΔE = 1.0 ± 0.5 kcal/mol
- O=CSCSC=S: Ea = 70.1 ± 0.5 kcal/mol; ΔE = -4.3 ± 0.5 kcal/mol

Start: CC(=O)OC(C)=O.Oc1ccccc1
- CC(=O)OC(C)(O)Oc1ccccc1: Ea = 38.1 ± 0.6 kcal/mol; ΔE = -7.4 ± 0.6 kcal/mol
- C=C(OC(C)=O)OC1C=CC(O)=CC1: Ea = 65.3 ± 0.6 kcal/mol; ΔE = 38.6 ± 0.6 kcal/mol
- CC(=O)OC(=O)CC1C=CCC(O)=C1: Ea = 73.5 ± 0.6 kcal/mol; ΔE = 10.2 ± 0.6 kcal/mol
- C.CC(=O)OC(=O)Oc1ccccc1: Ea = 77.3 ± 0.6 kcal/mol; ΔE = -0.9 ± 0.6 kcal/mol

Start: CC#C[C@]1(C)CNO[C@H]1N
- CC#CC(C)(C=N)CNO: Ea = 49.6 ± 0.7 kcal/mol; ΔE = 10.4 ± 0.7 kcal/mol
- CC#CC(C)(CN)C(N)=O: Ea = 61.0 ± 2.1 kcal/mol; ΔE = -53.2 ± 0.7 kcal/mol
- C/C=C1/N2C[C@]1(C)[C@H](N)O2: Ea = 91.3 ± 0.8 kcal/mol; ΔE = 5.1 ± 0.7 kcal/mol

Start: C#N.CC(=O)OC(=O)CCO
- CC(=O)O/C(=C/CO)OC=N: Ea = 44.5 ± 0.8 kcal/mol; ΔE = 14.5 ± 0.8 kcal/mol
- C=C(OC=N)OC(=O)CCO: Ea = 46.7 ± 0.8 kcal/mol; ΔE = 14.3 ± 0.8 kcal/mol
- CC(=O)OC(=O)CCOC=N: Ea = 53.1 ± 0.8 kcal/mol; ΔE = -11.8 ± 0.8 kcal/mol
- C=NO/C(=C\CO)OC(C)=O: Ea = 69.4 ± 0.8 kcal/mol; ΔE = 50.5 ± 0.8 kcal/mol
- CC(=O)OC(=O)C(C=N)CO: Ea = 87.5 ± 0.8 kcal/mol; ΔE = -8.0 ± 0.8 kcal/mol

Start: N.O=C(O)CF
- NC(O)(O)CF: Ea = 35.1 ± 0.4 kcal/mol; ΔE = -1.0 ± 0.4 kcal/mol
- NC(=O)CF.O: Ea = 39.8 ± 0.4 kcal/mol; ΔE = -4.7 ± 0.4 kcal/mol

Start: C#[N+][O-].C=CCCC(=O)OC(C)=O
- C=CCCC(=O)O/N=C\OC(C)=O: Ea = 27.3 ± 0.9 kcal/mol; ΔE = -32.0 ± 0.9 kcal/mol